Substituent effects on [R]COC(=O)OC with formic acid (addition), calculated (electronic energies, gas phase; relative to separate molecules; lowest routes found; from a machine-learned potential, ±0.6 kcal/mol)

R = fluoromethyl: COC(=O)OCCF.O=CO → COC(O)(OC=O)OCCF

barrier, kcal/mol
COC(=O)OCP(C)C.O=CO → COC(O)(OC=O)OCP(C)C: 16
COC(=O)OCCCO.O=CO → COC(O)(OC=O)OCCCO: 17
COC(=O)OC.O=CO → COC(O)(OC)OC=O: 17
COC(=O)OCC(C)C.O=CO → COC(O)(OC=O)OCC(C)C: 17
COC(=O)OCC=O.O=CO → COC(O)(OC=O)OCC=O: 17
COC(=O)OCC1CO1.O=CO → CO[C@@](O)(OC=O)OC[C@H]1CO1: 17
COC(=O)OCC1CC1.O=CO → COC(O)(OC=O)OCC1CC1: 17
COC(=O)OCCC#N.O=CO → COC(O)(OC=O)OCCC#N: 17
COC(=O)OCO.O=CO → COC(O)(OC=O)OCO: 18
COC(=O)OCCF.O=CO → COC(O)(OC=O)OCCF: 18
COC(=O)OCCc1ccccc1.O=CO → COC(O)(OC=O)OCCc1ccccc1: 18
COC(=O)OCC(F)(F)F.O=CO → COC(O)(OC=O)OCC(F)(F)F: 18
COC(=O)OCC(F)F.O=CO → COC(O)(OC=O)OCC(F)F: 19
COCOC(=O)OC.O=CO → COCOC(O)(OC)OC=O: 19
COC(=O)OCCl.O=CO → COC(O)(OC=O)OCCl: 20
COC(=O)OCN.O=CO → COC(O)(OC=O)OCN: 22